Calculated barriers (electronic energies, gas phase)

reactant: CC(=O)CC=[N+]=[N][Al-]([Cl])([Cl])[Cl]
product: CC(=O)CC1N=[N][Al-]([Cl])([Cl])[Cl+]1
barrier: 117 ± 3 kJ/mol

reactant: CC(=O)CC=[N+]=[N][Al-]([Cl])([Cl])[Cl]
product: O=C1CC=N[NH+]([Al-]([Cl])([Cl])[Cl])C1
barrier: 194 ± 3 kJ/mol

reactant: CC(=O)CC=[N+]=[N][Al-]([Cl])([Cl])[Cl]
product: C=C/N=[N+](\C(C)=O)[Al-]([Cl])([Cl])[Cl]
barrier: 197 ± 3 kJ/mol

reactant: CC(=O)CC=[N+]=[N][Al-]([Cl])([Cl])[Cl]
product: CC(=O)C/C=N/[N](Cl)[Al]([Cl])[Cl]
barrier: 464 ± 9 kJ/mol

reactant: OC1=CC(Cl)NC1
product: Cl.OC1=CC=NC1
barrier: 56 ± 2 kJ/mol

reactant: OC1=CC(Cl)NC1
product: C=C(O)C(Cl)C=N
barrier: 262 ± 2 kJ/mol

reactant: OC1=CC(Cl)NC1
product: O=C1CNC(Cl)C1
barrier: 270 ± 2 kJ/mol

reactant: OC1=CC(Cl)NC1
product: OC1(Cl)CC=NC1
barrier: 333 ± 2 kJ/mol

reactant: CC(=O)N[C@@H]1[C@H]2C[C@H]21
product: C=C/C=C/NC(C)=O
barrier: 147 ± 2 kJ/mol

reactant: CC(=O)N[C@@H]1[C@H]2C[C@H]21
product: C=C/C=C\NC(C)=O
barrier: 180 ± 2 kJ/mol

reactant: CC(=O)N[C@@H]1[C@H]2C[C@H]21
product: C/C(O)=N\[C@@H]1[C@H]2C[C@H]21
barrier: 183 ± 2 kJ/mol

reactant: CC(=O)N[C@@H]1[C@H]2C[C@H]21
product: C=C=O.N[C@H]1[C@@H]2C[C@H]12
barrier: 314 ± 2 kJ/mol

reactant: CC(=O)N[C@@H]1[C@H]2C[C@H]21
product: C.O=C=N[C@@H]1[C@H]2C[C@H]21
barrier: 354 ± 2 kJ/mol

reactant: CC(=O)N[C@@H]1[C@H]2C[C@H]21
product: CC(=O)/N=C/C1CC1
barrier: 356 ± 3 kJ/mol

reactant: CC(=O)C[C@H]1[C@H]2[C@H](B(O)O)[C@@H]12
product: C=C[C@H]1[C@H](B(O)O)[C@H]1C(C)=O
barrier: 198 ± 3 kJ/mol

reactant: CC(=O)C[C@H]1[C@H]2[C@H](B(O)O)[C@@H]12
product: C=C(C)O[C@H]1C=C[C@@H]1B(O)O
barrier: 225 ± 3 kJ/mol

reactant: CC(=O)C[C@H]1[C@H]2[C@H](B(O)O)[C@@H]12
product: C/C(O)=C\[C@H]1[C@H]2[C@H](B(O)O)[C@@H]12
barrier: 277 ± 3 kJ/mol

reactant: CC(=O)C[C@H]1[C@H]2[C@H](B(O)O)[C@@H]12
product: C=C(O)C[C@H]1[C@H]2[C@H](B(O)O)[C@@H]12
barrier: 286 ± 3 kJ/mol

reactant: CC1=CC[C@]([SiH3])([C@@H](O)S)C1=N
product: CC1=CC/C(=C/S)C1=N.O[SiH3]
barrier: 136 ± 3 kJ/mol

reactant: CC1=CC[C@]([SiH3])([C@@H](O)S)C1=N
product: CC1=CCC([SiH3])(C=S)C1=N.O
barrier: 145 ± 3 kJ/mol

reactant: CC1=CC[C@]([SiH3])([C@@H](O)S)C1=N
product: CC1=CCC([SiH3])(C=O)C1=N.S
barrier: 191 ± 3 kJ/mol

reactant: CC(/C=C(\N)O)N(C)CO
product: CC(/C=C(\[NH3+])[O-])N(C)CO
barrier: 165 ± 3 kJ/mol

reactant: CC(/C=C(\N)O)N(C)CO
product: CC(/C=C(\N)O)[NH+](C)C[O-]
barrier: 167 ± 3 kJ/mol

reactant: CC(/C=C(\N)O)N(C)CO
product: CC(CC(N)=O)N(C)CO
barrier: 179 ± 3 kJ/mol

reactant: CC(/C=C(\N)O)N(C)CO
product: CC(C=C=N)N(C)CO.O
barrier: 272 ± 3 kJ/mol

reactant: CC(/C=C(\N)O)N(C)CO
product: CC(C#CN)N(C)CO.O
barrier: 367 ± 3 kJ/mol